Isomers, calculated energies in eV (gas phase, no zero-point energy; best shapes found; ±0.02 eV)

C=CC(F)=C=C(F)F  0.00
FC=C=C(F)/C=C/F  0.11
FC#C/C(F)=C\CF  0.74
FC#C[C@]1(F)C[C@@H]1F  1.30

O=C1CCC(=O)C1S  0.00
OC1=CCC(O)C1=S  0.32
O=C1CCC(O)C1=S  0.46
CCC(=O)C(=S)C=O  0.91
O[C@]12CC[C@H](O1)C2=S  1.50
O=CCCC(O)=C=S  1.55